Addition, calculated barrier and reaction energy (gas phase, electronic energies; relative to separate molecules; from a machine-learned potential)

(barrier, reaction energy; kcal/mol)
BC=C.O=C1CC=C1F>>C=CBC1(F)CCC1=O  2.5 ± 0.6  -36.7 ± 0.6
C#CC(S)CC.Cl/C=C\CBr>>C=C([C@@H](Cl)/C=C/Br)[C@@H](S)CC  37.1 ± 0.8  -37.4 ± 0.8
BNCC(=C)C.OC#C/N=C\Br>>BNCC(=C)CN(C#CO)CBr  48.2 ± 2.2  -11.5 ± 0.8
OCCC(=S)Br.SC1CN=C1Cl>>OCC[C@@](S)(Br)S[C@H]1CN=C1Cl  29.3 ± 0.8  -16.1 ± 0.8
O=NC1=NNN1.OCC1(S)C=C1>>[O-]N(SC1(CO)C=C1)C1=[NH+]NN1  29.2 ± 2.2  -12.5 ± 2.2
C/C(Cl)=C1/[C]O1.O=C=NCCO>>C/C(Cl)=C1\OC1OCCN=C=O  15.6 ± 0.8  -61.2 ± 0.8